Computed barriers for different R in [R]CCS(=O)(=O)C=C ([1,3] hydrogen shift) (gas phase, electronic energies; closed-shell steps only; lowest routes found; ±0.7 kcal/mol)

R = cyano: C=CS(=O)(=O)CCC#N → C=CS(=O)(O)=CCC#N

barrier, reaction energy (kcal/mol)
- propargyl  64.0  47.7
- oxiranyl  66.7  45.5
- difluoromethyl  63.5  45.3
- carbamoyl  62.4  42.1
- cyanomethyl  62.1  44.0
- bromo  58.2  41.1
- mercapto  67.5  46.8
- 2-thienyl  63.4  48.5
- allyl  65.5  49.8
- cyano  61.6  47.0
- isopropyl  63.1  47.9
- cyclobutyl  62.4  48.4
- formyl  65.2  44.2